Calculated start, saddle point and product (gas phase, no zero-point energy; ±1.3 kcal/mol)

C=CC#CC(=O)SN → C=CC=C=C=O.N=S

Reactant (Å):
C 0.769 -2.471 -0.613
C 1.203 -1.312 -1.119
C 0.665 -0.049 -0.741
C 0.247 1.055 -0.460
C -0.272 2.358 -0.110
O 0.006 3.378 -0.696
S -1.383 2.418 1.274
N -1.539 0.843 1.845
H -0.023 -2.505 0.119
H 1.205 -3.406 -0.931
H 1.997 -1.298 -1.854
H -0.666 0.463 2.182
H -1.954 0.223 1.167

Transition state (Å), 46.9 kcal/mol above it:
C 0.359 -2.438 -0.344
C 0.796 -1.276 -0.847
C 0.247 -0.016 -0.396
C 0.492 1.208 -0.779
C 0.161 2.495 -0.456
O 0.271 3.640 -0.685
S -1.333 2.143 1.094
N -1.396 0.615 1.596
H -0.418 -2.460 0.407
H 0.765 -3.379 -0.681
H 1.567 -1.250 -1.604
H -0.681 0.484 2.320
H -0.573 -0.066 0.437

Product (Å), at +42.6 kcal/mol:
C 0.443 -2.492 -0.564
C 0.819 -1.267 -0.958
C 0.215 -0.078 -0.395
C 0.531 1.163 -0.768
C 0.392 2.448 -0.715
O 0.408 3.613 -0.828
S -1.511 2.207 1.451
N -1.654 0.780 2.095
H -0.327 -2.618 0.186
H 0.889 -3.382 -0.983
H 1.585 -1.130 -1.711
H -0.996 0.700 2.878
H -0.542 -0.244 0.376

Changing bonds at start, saddle and product (Å; atoms numbered as listed): C5-S7 1.78, 2.18, 2.89; N8-H13 1.01, 1.58, 2.29; C3-H13 3.25, 1.17, 1.09